Loss of methane, calculated (gas phase, electronic energies; products apart; closed-shell steps only)

(barrier, reaction energy; eV)
- CC(=O)COB(O)O → C.O=C1COB(O)O1: 3.25 ± 0.02, -0.11 ± 0.02
- CPCCOCO → C.OC1OCCP1: 4.63 ± 0.02, 0.10 ± 0.02
- CC/N=C/C(C)(C)O → C.CC/N=C/C(C)=O: 4.16 ± 0.03, 0.48 ± 0.02
- C=C(OC)C(C)/C(C)=N\S → C.C=C(/C=C(/C)N=S)OC: 3.45 ± 0.03, 1.68 ± 0.09
- C/C=C(/C(Cl)=N/Cl)[SiH](C)C → C.C=CC(=[SiH]\C)/C(Cl)=N/Cl: 3.33 ± 0.03, 2.08 ± 0.03
- CC1=C(Br)C1(C)C → C.C=C1C(C)=C1Br: 3.85 ± 0.02, 1.09 ± 0.02
- CC1C=C1CS → C.SC=C1C=C1: 3.90 ± 0.02, 1.05 ± 0.02
- CB(N)C(C)(C)CO → C.CC(C)(B=N)CO: 3.72 ± 0.03, 1.37 ± 0.02
- CCC1=C(C)C(C)(S)N(C)C1 → C.C=C1CN(C)C(C)(S)C1=C: 3.73 ± 0.09, 0.98 ± 0.03
- C=C(C)C(C)(N)CNO → C.C=C(C)C(=N)CNO: 3.73 ± 0.09, 0.45 ± 0.03
- COCC(C=O)C(=O)[SiH3] → C.O=CC(C=O)C(=O)[SiH3]: 3.92 ± 0.09, 0.10 ± 0.03
- CN/C(N)=C(\Cl)C(C)O → C.CNC(=N)/C(Cl)=C\O: 3.05 ± 0.03, 0.58 ± 0.03
- CC(=O)N[C@H]1C[C@@H]2CCC[C@H]1C2 → C.O=C=N[C@H]1C[C@@H]2CCC[C@H]1C2: 3.72 ± 0.04, 0.68 ± 0.04
- C[C@H]1CC=NC[C@@]1(C)N → C.CC1CC=NCC1=N: 3.79 ± 0.09, 0.65 ± 0.03